Loss of methanol, calculated reaction energy and barrier (gas phase, no zero-point energy; products apart; closed-shell steps only)

(reaction energy, barrier; kJ/mol)
CCC/C(OC)=C(/N)NC | CCC=C=C(N)NC.CO | 118 ± 3 | 328 ± 3
N#CC(O)CO | CO.N#CC=O | 106 ± 2 | 419 ± 2
COC(N)(O)COC(C)=O | CC(=O)OCC(N)=O.CO | 4 ± 3 | 161 ± 3
CO/C=C/C(C)=O | C#CC(C)=O.CO | 167 ± 1 | 338 ± 1
COC(N)(O)COC(C)=O | CC(=O)OCC(=N)O.CO | 52 ± 3 | 205 ± 3
COC(O)(C#N)CCCO | CO.N#CC(=O)CCCO | 62 ± 3 | 196 ± 3
CNC(F)COC | C=C(F)NC.CO | 65 ± 2 | 335 ± 2
C#CCCC(O)(C#N)OC | C#CCCC(=O)C#N.CO | 58 ± 3 | 189 ± 3
C=NC(=C)C(C)(CN)OC | C=NC(=C)/C(C)=C/N.CO | 36 ± 3 | 288 ± 3
C=CC/C=C\C(=O)CO | C=C/C=C\C=C=O.CO | 106 ± 2 | 347 ± 2